Easiest reactions found, calculated (gas phase, electronic energies; reactants and products apart; from a machine-learned potential, ±0.8 kcal/mol)

Start: C#C[C@@H](C)[C@H]1BC[C@H]1C

| product | barrier (kcal/mol) | reaction energy (kcal/mol) |
|---|---|---|
| B[C@@H](C(=C)C)[C@H](C)C#C | 33.4 | +0.8 |
| B=C(C(C)C)C(C)C#C | 46.6 | +17.0 |
| C=C1C[C@@H]2CB[C@@H]2[C@@H]1C | 79.8 | -29.6 |

Start: C=N[C]C1=CC1.O=CCC1C=C1

| product | barrier (kcal/mol) | reaction energy (kcal/mol) |
|---|---|---|
| C1=CC1CC1OCN=C1C1=CC1 | 2.5 | -59.8 |
| C/N=C(/C1=CC1)C(C=O)C1C=C1 | 23.3 | -48.2 |
| C=C/C=C\CC=O.N#CC1=CC1 | 39.6 | -83.2 |